Computed reactions, easiest found (gas phase, no zero-point energy; products apart; ±0.6 kcal/mol)

Reactions of [BH3-][NH+](C(C)=O)S(C)=O

| product | reaction energy (kcal/mol) | barrier (kcal/mol) | kind |
|---|---|---|---|
| BN(C(C)=O)S(C)=O.[H][H] | -8 | 28 | loss of hydrogen |
| [BH3-]N(C(C)=O)[S+](C)O | -4 | 31 | [1,3] hydrogen shift |
| C=S=O.[BH3-]/[NH+]=C(/C)O | 2 | 32 |  |
| [BH3-]/[N+](=C(/C)O)S(C)=O | -8 | 48 | [1,3] hydrogen shift |
| BNS(C)=O.C=C=O.[H][H] | 22 | 56 |  |